Isomers, calculated energies in kJ/mol (electronic energies, gas phase; best shapes found; machine-learned potential, ±3 kJ/mol)

C[C@@H]1C(=O)C=NS[C@@H]1O < C[C@@H]1C(=O)[C@H]2NS[C@@H]1O2 < C[C@H](C=O)[C@H]1OC=NS1 < CC1=C(O)[C@H]2NS[C@@H]1O2 < C=C[C@H]1O[C@@H](C=O)NS1 < C[C@@H]1C(O)=C2NS[C@@H]1O2
0, 22, 24, 81, 100, 237